Addition: 10 computed examples (gas phase, no zero-point energy; relative to separate molecules; closed-shell steps only; from a machine-learned potential)

reaction energy in kJ/mol
- O=C(F)CC1CC1.S → FC(CC1CC1)OS: +82 ± 2
- C=CC(=C)C.O=C(F)CC(F)F → C/C=C(/C)CC(F)(F)CC(=O)F: -104 ± 4
- C1=CCC=C1.O=C(F)Cc1cccs1 → O=C(F)C[C@@H]1C=C[C@@H](C2=CCC=C2)S1: -30 ± 4
- CC(=O)F.F → CC(O)(F)F: -25 ± 1
- O=C(F)CCCl.Oc1ccccc1 → OC1(O/C(F)=C/CCl)C=CC=CC1: +165 ± 4
- O=C(F)CC1CCC1.O=CO → O=COC(O)(F)CC1CCC1: -12 ± 3
- CS(=O)CC(=O)F.Cl → CS(=O)CC(O)(F)Cl: 0 ± 2
- C=P(C)(C)C.CC(C)CC(=O)F → CC(C)/C=C(\F)OP(C)(C)(C)C: -18 ± 4
- CN.O=C(O)CC(=O)F → CNC(O)(O)CC(=O)F: -19 ± 3
- O=C(F)CC1CCC1.[SiH4] → FC(CC1CCC1)O[SiH3]: -126 ± 3